Calculated reactions, lowest barriers found (electronic energies, gas phase; reactants and products apart; closed-shell steps only; from a machine-learned potential)

{"reactant": "CNC(=O)C(=O)CN=O", "reactions_ev": [{"product": "CNC1(O)ON=CC1=O", "barrier": 1.45, "reaction_energy": -0.16, "error": 0.03}, {"product": "CNC(=O)C(=O)/C=N\\O", "barrier": 2.35, "reaction_energy": -0.65, "error": 0.03, "type": "[1,3] hydrogen shift"}, {"product": "CNC(=O)/C(O)=C/N=O", "barrier": 2.7, "reaction_energy": -0.06, "error": 0.03, "type": "[1,3] hydrogen shift"}, {"product": "CNC(=O)C1(O)C=NO1", "barrier": 2.79, "reaction_energy": 0.02, "error": 0.03}, {"product": "CN=C=O.O=CCN=O", "barrier": 4.17, "reaction_energy": 1.02, "error": 0.03}]}

{"reactant": "C/C=C/OCC.C1=NOC2=CC12", "reactions_ev": [{"product": "C=C[C@H](OCC)N1C[C@@H]2C=C2O1", "barrier": 1.8, "reaction_energy": -0.24, "error": 0.04, "type": "addition"}]}

{"reactant": "CCCN1C=C(SC)C1(C)C", "reactions_ev": [{"product": "CCC/N=C/C(SC)=C(C)C", "barrier": 1.2, "reaction_energy": -0.68, "error": 0.03, "type": "ring opening"}, {"product": "CCC/N=C\\C(SC)=C(C)C", "barrier": 1.79, "reaction_energy": -0.61, "error": 0.03, "type": "ring opening"}, {"product": "C=C(C)C(/C=N/CCC)SC", "barrier": 3.3, "reaction_energy": -0.57, "error": 0.03}]}

{"reactant": "CCC1(N)N=N1.NC/C(O)=C\\Cl", "reactions_ev": [{"product": "CCC1(NC(O)(CN)CCl)N=N1", "barrier": 2.19, "reaction_energy": -0.91, "error": 0.04, "type": "addition"}]}

{"reactant": "CCC(NC)PC", "reactions_ev": [{"product": "C/C=C/PC.CN", "barrier": 2.99, "reaction_energy": 0.65, "error": 0.02, "type": "loss of methylamine"}, {"product": "CC.CN/C=P/C", "barrier": 3.41, "reaction_energy": 0.66, "error": 0.09, "type": "loss of ethane"}]}

{"reactant": "CNOC1=CN1.SC1CN=C1Cl", "reactions_ev": [{"product": "CNOC1=NC1.SC1CN=C1Cl", "barrier": -0.01, "reaction_energy": -1.66, "error": 0.04}, {"product": "CNOC1=N[C@H]1[C@@]1(Cl)NC[C@@H]1S", "barrier": 0.01, "reaction_energy": -2.68, "error": 0.04, "type": "addition"}, {"product": "CNO[C@]1([C@]2(Cl)NC[C@H]2S)C=N1", "barrier": 0.61, "reaction_energy": -2.55, "error": 0.04, "type": "addition"}]}